Calculated reaction path (gas phase, electronic energies; ±0.7 kcal/mol)

C=C(CO)/C(C)=N/SCC → CCS/N=C(\C)C1(C)CO1

Reactant (Å):
C 1.107 0.110 3.165
C 0.419 -0.222 2.063
C -0.512 -1.403 2.082
O -1.875 -0.999 2.047
C 0.528 0.537 0.801
C 1.103 1.922 0.772
N 0.114 -0.067 -0.259
S 0.244 0.716 -1.740
C -0.562 -0.539 -2.748
C -0.590 -0.068 -4.193
H 1.783 0.951 3.200
H 1.021 -0.488 4.061
H -0.366 -2.016 1.197
H -0.309 -2.007 2.971
H -2.022 -0.414 2.792
H 1.223 2.348 1.763
H 2.071 1.920 0.266
H 0.440 2.567 0.192
H -1.566 -0.690 -2.358
H -0.003 -1.467 -2.642
H -1.154 0.857 -4.293
H -1.060 -0.823 -4.819
H 0.418 0.105 -4.569

Transition state (Å), 67.9 kcal/mol above it:
C 0.505 0.228 3.301
C 0.155 -0.224 2.001
C -0.845 -1.317 2.070
O -1.791 -0.351 2.492
C 0.357 0.515 0.757
C 0.818 1.937 0.750
N 0.132 -0.162 -0.323
S 0.357 0.590 -1.793
C -0.157 -0.771 -2.856
C -0.126 -0.302 -4.300
H 0.997 1.179 3.436
H 0.784 -0.550 4.005
H -1.103 -1.757 1.111
H -0.618 -2.082 2.816
H -0.805 0.218 3.365
H 0.939 2.345 1.747
H 1.766 2.018 0.213
H 0.089 2.543 0.209
H -1.159 -1.063 -2.551
H 0.519 -1.606 -2.691
H -0.796 0.543 -4.452
H -0.444 -1.108 -4.958
H 0.877 0.001 -4.597

Product (Å), at 9.3 kcal/mol:
C 0.748 0.013 3.025
C -0.410 0.030 2.068
C -1.511 -0.913 2.202
O -1.661 0.453 2.630
C -0.139 0.640 0.728
C -0.020 2.131 0.658
N -0.019 -0.157 -0.266
S 0.315 0.520 -1.781
C 0.341 -1.009 -2.731
C 0.637 -0.677 -4.184
H 1.144 1.019 3.169
H 1.546 -0.619 2.637
H -2.081 -1.183 1.323
H -1.493 -1.636 3.009
H 0.423 -0.369 3.991
H -0.217 2.589 1.623
H 0.975 2.417 0.313
H -0.737 2.520 -0.068
H -0.629 -1.491 -2.624
H 1.103 -1.659 -2.307
H -0.124 -0.016 -4.598
H 0.655 -1.588 -4.778
H 1.604 -0.187 -4.285

Changing bonds at start, saddle and product (Å; atoms numbered as listed): O4–H15 0.96, 1.44, 2.62; C1–H15 3.19, 1.31, 1.09; C2–O4 2.42, 2.01, 1.44